Lowest calculated barriers found (gas phase, electronic energies; products apart; from a machine-learned potential)

# CC1=C(Br)CC(C)(Br)S1
  Br.Cc1cc(Br)c(C)s1   barrier 129 ± 3 kJ/mol   energy change 8 ± 3 kJ/mol  (loss of hydrogen bromide)
  C=C(Br)C/C(Br)=C(/C)S   barrier 264 ± 9 kJ/mol   energy change 93 ± 3 kJ/mol
  C=C(Br)CC(Br)C(C)=S   barrier 288 ± 3 kJ/mol   energy change 83 ± 3 kJ/mol
  CC(=S)/C(Br)=C\C(C)Br   barrier 327 ± 3 kJ/mol   energy change 80 ± 3 kJ/mol